Substituent effects on [R]CS(C)=O ([1,3] hydrogen shift), computed (gas phase, electronic energies; lowest routes found)

R = 4-chlorophenyl: CS(=O)Cc1ccc(Cl)cc1 → C[S+](O)[CH-]c1ccc(Cl)cc1

| R | barrier (kJ/mol) | reaction energy (kJ/mol) |
|---|---|---|
| H | 209 ± 1 | +116 ± 1 |
| 4-methoxyphenyl | 211 ± 4 | +110 ± 4 |
| trifluoromethyl | 191 ± 2 | +95 ± 2 |
| isopropenyl | 204 ± 2 | +104 ± 2 |
| cyanomethyl | 207 ± 2 | +115 ± 2 |
| chloro | 202 ± 2 | +117 ± 1 |
| trifluoromethoxy | 202 ± 3 | +118 ± 3 |
| aminomethyl | 215 ± 2 | +122 ± 2 |
| 2-oxopropyl | 225 ± 2 | +112 ± 2 |
| allyl | 217 ± 2 | +120 ± 2 |
| carbamoyl | 204 ± 2 | +81 ± 2 |
| acetoxy | 203 ± 2 | +115 ± 2 |
| methoxycarbonyl | 183 ± 2 | +64 ± 2 |
| 4-fluorophenyl | 209 ± 3 | +108 ± 3 |
| acetamido | 212 ± 2 | +117 ± 2 |
| amino | 211 ± 2 | +127 ± 2 |
| methoxy | 207 ± 2 | +119 ± 2 |
| 4-aminophenyl | 211 ± 3 | +111 ± 3 |
| 4-chlorophenyl | 207 ± 3 | +106 ± 3 |
| methylsulfonyl | 190 ± 2 | +87 ± 2 |
| chloromethyl | 200 ± 2 | +104 ± 2 |
| fluoromethyl | 199 ± 2 | +103 ± 2 |
| dimethylphosphino | 195 ± 2 | +95 ± 2 |
| ethynyl | 189 ± 2 | +93 ± 2 |
| dimethylamino | 209 ± 2 | +115 ± 2 |
| 2-thienyl | 201 ± 3 | +104 ± 3 |
| methylthio | 195 ± 2 | +101 ± 2 |
| hydroxy | 222 ± 2 | +136 ± 1 |
| tert-butyl | 210 ± 2 | +119 ± 2 |
| 2-furyl | 203 ± 3 | +105 ± 3 |
| carboxymethyl | 218 ± 2 | +110 ± 2 |
| oxiranyl | 202 ± 2 | +108 ± 2 |
| formyl | 173 ± 2 | +42 ± 2 |
| dihydroxyboryl | 209 ± 2 | +99 ± 2 |
| methyl | 219 ± 2 | +122 ± 2 |
| acetyl | 185 ± 2 | +54 ± 2 |
| 4-cyanophenyl | 210 ± 4 | +101 ± 4 |
| fluoro | 208 ± 2 | +122 ± 1 |
| bromo | 201 ± 1 | +116 ± 1 |
| carboxy | 190 ± 2 | +68 ± 2 |
| vinyl | 205 ± 2 | +104 ± 2 |
| trimethylsilyl | 201 ± 2 | +97 ± 2 |
| methylsulfinyl | 196 ± 2 | +76 ± 2 |
| cyano | 178 ± 2 | +79 ± 2 |
| phenyl | 207 ± 3 | +108 ± 3 |
| propynyl | 193 ± 2 | +99 ± 2 |
| silyl | 192 ± 1 | +89 ± 2 |
| nitro | 179 ± 2 | +76 ± 2 |